Isomers by computed energy, kcal/mol (electronic energies, gas phase; best shapes found; from a machine-learned potential)

CCCC/C(F)=C/N < C=CC(F)(CC)CN < C[C@@H]1CC[C@@]1(F)CN
0.0, 1.5 ± 0.6, 2.9 ± 0.6

---

CC1=CSC(=O)C1=N < C/C(=C\[S-])C(=N)C#[O+] < C[C@@]1(C=S)[C@@H]2C(=O)N21 < CC1(C=S)NC1=C=O < C[C@@]12N=C1C(=O)[C@@H]2S
0.0, 56.1 ± 2.1, 60.3 ± 0.6, 65.2 ± 0.6, 91.4 ± 0.6

---

O=C1OBOC12CO2 < O=C1OBCOC1=O < O=CBOC(=O)C=O
0.0, 13.1 ± 0.6, 40.0 ± 0.6

---

N#CCC#CC#CF < N=C=CC#CC#CF < FC1=C=C=C=CN=C1 < FC#CC#CC1C=N1 < FC=C=C=C=C1C=N1
0.0, 20.0 ± 0.6, 31.8 ± 0.7, 40.0 ± 0.6, 40.6 ± 0.6

---

N#Cc1ccc(CO/C=C/CC=O)cc1 < N#Cc1ccc(COC/C=C\C=O)cc1 < N#Cc1ccc(CO/C=C/C2CO2)cc1 < C=C1C=CC(C#N)=C[C@@H]1[C@H](C=O)[C@@H]1CO1
0.0, 2.4 ± 1.1, 21.6 ± 1.1, 36.6 ± 1.1

---

CC1COP(=O)(O)OC(=O)C1 < C=C(C)CC(=O)OP(=O)(O)O < CC1=CC(OP(=O)(O)O)OC1 < C=C1COC(OP(=O)(O)O)C1 < C=C(C)/C=C(\O)OP(=O)(O)O < C=C1CO[PH](O)(O)OC(=O)C1
0.0, 3.4 ± 0.8, 14.7 ± 0.8, 18.0 ± 0.8, 23.1 ± 0.8, 49.3 ± 0.8

---

C=C1NCCC1=O < C=C1CC(=O)CN1 < C=C1NC=CC1O < CC1=NC[C@@H]2O[C@H]12 < C=C1NC[C@@H]2O[C@H]12
0.0, 1.4 ± 0.5, 12.9 ± 0.5, 21.2 ± 0.5, 26.9 ± 0.5

---

CO/C=C1\N[C@@H](O)C[C@]1(C)S < CO/C=C(\N)C(C)(S)CC=O < CO/C=C(\N)[C@@]1(C)C[C@@H](O)S1
0.0, 6.4 ± 0.8, 10.2 ± 0.8

---

N=C[C@H]1CO[C@]1(O)C(=O)Cl < C=CCNOC(=O)C(=O)Cl < O=C1[C@H]2CNO[C@]1(Cl)OC2 < O=C(Cl)[C@@]12OC[C@@H]1CNO2 < O=NCC1CO/C1=C(/O)Cl
0.0, 25.4 ± 0.7, 27.2 ± 0.7, 32.1 ± 0.7, 68.3 ± 0.7

---

CC(O)(C=O)NC#N < C[C@@]1(NC#N)O[C@@H]1O < C[C@@]1(O)[C@H](O)N1C#N
0.0, 14.6 ± 0.6, 17.8 ± 0.6